Calculated reactions (electronic energies, gas phase; products apart; closed-shell steps only; ±0.5 kcal/mol)

CS(=O)(=O)C/C(=[CH:1]/[SiH3])[OH:2]>>CS(=O)(=O)CC([CH2:1][SiH3])=[O:2]
broken O2-H3; formed C1-H3
barrier 57.0 kcal/mol   ΔE = -6.7 kcal/mol

CS(=O)([CH2:3]/[C:1](=C/[SiH3])[OH:2])=[O:4]>>CS(=O)(=[CH2:3])[OH:4].[SiH3]C=[C:1]=[O:2]
broken C1-C3, O2-H5; formed O4-H5
barrier 60.0 kcal/mol   ΔE = +59.1 kcal/mol

CS(=O)([CH2:1]/C(O)=C/[SiH3])=[O:2]>>CS(=O)(=[CH:1]/C(O)=C/[SiH3])[OH:2]
broken C1-H3; formed O2-H3
barrier 62.1 kcal/mol   ΔE = +41.7 kcal/mol

O=S(C/C(O)=C/[SiH3])([CH3:1])=[O:2]>>O=S(C/C(O)=C/[SiH3])(=[CH2:1])[OH:2]
broken C1-H3; formed O2-H3
barrier 66.8 kcal/mol   ΔE = +48.3 kcal/mol

C[S:3](=O)(C/C(=[CH:1]/[SiH3])[OH:2])=[O:4]>>C[S:3]1(=O)([OH:4])CC(=[O:2])[CH:1]1[SiH3]
broken O2-H5; formed C1-S3, O4-H5
barrier 78.4 kcal/mol   ΔE = +63.0 kcal/mol

OC/C(=C/[CH2:2][NH2:3])[OH:1]>>OCC(C=[CH2:2])=[O:1].[NH3:3]
broken O1-H4, C2-N3; formed N3-H4
barrier 24.5 kcal/mol   ΔE = +7.4 kcal/mol

N[CH2:2]/C=C(/CO)[OH:1]>>N/[CH:2]=C/C(CO)=[O:1].[H:3][H:4]
broken O1-H3, C2-H4; formed H3-H4
barrier 56.1 kcal/mol   ΔE = +17.0 kcal/mol

OC/C(O)=[CH:1]/C[NH2:2]>>OC/C(O)=[C-:1]/C[NH3+:2]
broken C1-H3; formed N2-H3
barrier 72.4 kcal/mol   ΔE = +70.7 kcal/mol

O/C(=C\[CH2:2][NH2:3])[CH2:1]O>>O/C(C=[CH2:2])=[CH:1]\O.[NH3:3]
broken C1-H4, C2-N3; formed N3-H4
barrier 75.2 kcal/mol   ΔE = +13.7 kcal/mol

OC/[C:2](O)=[CH:1]/C[NH2:3]>>OC[C@@H:2](O)[C@@H:1]1C[NH:3]1
broken N3-H4; formed C1-N3, C2-H4
barrier 90.2 kcal/mol   ΔE = +17.5 kcal/mol

C[C:3](NC/C(=[CH:1]\O)[OH:2])=[O:4]>>C[C@@:3]1([OH:4])NCC(=[O:2])[C@H:1]1O
broken O2-H5; formed C1-C3, O4-H5
barrier 45.6 kcal/mol   ΔE = +1.3 kcal/mol

CC([NH:3][CH2:2]/C(O)=[CH:1]\O)=[O:4]>>CC(=[NH:3])[O:4][CH:1](O)C(O)=[CH2:2]
broken C2-N3; formed C1-O4
barrier 55.6 kcal/mol   ΔE = +9.3 kcal/mol

CC(=O)NC/C(=[CH:1]\O)[OH:2]>>CC(=O)NCC([CH2:1]O)=[O:2]
broken O2-H3; formed C1-H3
barrier 58.9 kcal/mol   ΔE = -10.1 kcal/mol

O/C=C(/O)CNC([CH3:1])=[O:2]>>O/C=C(/O)CNC(=[CH2:1])[OH:2]
broken C1-H3; formed O2-H3
barrier 67.9 kcal/mol   ΔE = +29.3 kcal/mol

C[C:3](NC/C(=[CH:1]\O)[OH:2])=[O:4]>>C[C@H:3]1NCC(=[O:2])[C@@H:1](O)[O:4]1
broken O2-H5; formed C1-O4, C3-H5
barrier 70.2 kcal/mol   ΔE = +5.5 kcal/mol

CC(=O)N[CH2:3]/[C:1](=C\O)[OH:2]>>CC(=O)N[CH:3]=[C:1]=CO.[OH2:2]
broken C1-O2, C3-H4; formed O2-H4
barrier 76.7 kcal/mol   ΔE = +28.1 kcal/mol

F/C=[C:1](\[OH:2])[CH2:3][SiH3:4]>>FC=[C:1]=[CH2:3].[OH:2][SiH3:4]
broken C1-O2, C3-Si4; formed O2-Si4
barrier 53.0 kcal/mol   ΔE = +13.5 kcal/mol

O/C(=[CH:1]\F)[CH2:2][SiH3:3]>>OC([CH:1](F)[SiH3:3])=[CH2:2]
broken C2-Si3; formed C1-Si3
barrier 59.7 kcal/mol   ΔE = +5.0 kcal/mol

[SiH3][CH2:4]/[C:2](=[CH:1]/[F:5])[OH:3]>>[FH:5].[SiH3][CH2:4][CH:1]=[C:2]=[O:3]
broken C1-F5, C2-C4, O3-H6; formed C1-C4, F5-H6
barrier 63.5 kcal/mol   ΔE = +6.8 kcal/mol

O/[C:2](C[SiH3:3])=[CH:1]\F>>O[C@@H:2]1C[SiH2:3][C@H:1]1F
broken Si3-H4; formed C1-Si3, C2-H4
barrier 76.4 kcal/mol   ΔE = +0.9 kcal/mol

F/C=[C:1](\[OH:2])[CH2:3][SiH3]>>FC=[C:1]=[CH:3][SiH3].[OH2:2]
broken C1-O2, C3-H4; formed O2-H4
barrier 79.0 kcal/mol   ΔE = +31.4 kcal/mol

F/C=C(\[OH:1])[CH2:2][SiH3:3]>>F/C=C(\[O:1][SiH3:3])[CH3:2]
broken O1-H4, C2-Si3; formed O1-Si3, C2-H4
barrier 87.1 kcal/mol   ΔE = -20.3 kcal/mol

CS/[CH:1]=C(\CC[C:3]#[N:4])[OH:2]>>CS[CH:1]1C(=[O:2])CC[C:3]1=[NH:4]
broken O2-H5; formed C1-C3, N4-H5
barrier 62.8 kcal/mol   ΔE = -8.7 kcal/mol

CS/C=[C:1](/[OH:2])[CH2:3]CC#N>>CSC=[C:1]=[O:2].N#CC[CH3:3]
broken C1-C3, O2-H4; formed C3-H4
barrier 92.1 kcal/mol   ΔE = +17.3 kcal/mol

CO/[CH:1]=C(\O)[CH2:2][CH2:3]C=[CH2:4]>>CO[CH:1](C(O)=[CH2:2])[CH2:4]C=[CH2:3]
broken C2-C3; formed C1-C4
barrier 35.2 kcal/mol   ΔE = +0.1 kcal/mol

CO/[CH:1]=C(/CC[CH:3]=[CH2:4])[OH:2]>>CO[C@H:1]1C(=[O:2])CC[C@H:3]1[CH3:4]
broken O2-H5; formed C1-C3, C4-H5
barrier 43.6 kcal/mol   ΔE = -26.8 kcal/mol

CO/[CH:1]=C(/CC[CH:3]=[CH2:4])[OH:2]>>CO[CH:1]1C(=[O:2])CC[CH2:3][CH2:4]1
broken O2-H5; formed C1-C4, C3-H5
barrier 47.9 kcal/mol   ΔE = -29.7 kcal/mol

C=CCC/C(=[CH:1]/OC)[OH:2]>>C=CCCC([CH2:1]OC)=[O:2]
broken O2-H3; formed C1-H3
barrier 76.7 kcal/mol   ΔE = -6.8 kcal/mol

CO/[CH:1]=[C:2](\O)[CH2:3]C[CH:4]=[CH2:5]>>CO[C@@H:1]1[C@H:2](O)[C@@H:3]2C[C@@H:4]2[CH2:5]1
broken C3-H6; formed C1-C5, C2-H6, C3-C4
barrier 84.9 kcal/mol   ΔE = -7.5 kcal/mol

C=CC[CH2:3]/[C:1](=C/OC)[OH:2]>>C=CC[CH:3]=[C:1]=COC.[OH2:2]
broken C1-O2, C3-H4; formed O2-H4
barrier 87.4 kcal/mol   ΔE = +30.1 kcal/mol